Easiest reactions found, calculated (gas phase, electronic energies; reactants and products apart; closed-shell steps only; machine-learned potential)

Start: C=NC(C)(Cl)C([SiH3])(CC)CC
* C/C=C(/[SiH3])CC.C/N=C(/C)Cl, Ea = 51.9 ± 0.8 kcal/mol   ΔE 12.0 ± 0.8 kcal/mol
* CC[C@]1([SiH3])[C@H](C)CN[C@@]1(C)Cl, Ea = 93.4 ± 0.8 kcal/mol   ΔE -17.4 ± 0.8 kcal/mol


Start: C[Si](N)(O)N=O.S=C(Cl)ON1OS1
* C[Si](N)(O)[N+](=O)[O-].O=C=S.S=NCl, Ea = 10.7 ± 2.2 kcal/mol   ΔE -87.9 ± 2.2 kcal/mol


Start: O=C1O[C@H](F)[C@H]1Cl
* F/C=C/Cl.O=C=O, Ea = 45.7 ± 0.5 kcal/mol   ΔE -9.2 ± 0.5 kcal/mol
* O=C=CCl.O=CF, Ea = 47.4 ± 0.5 kcal/mol   ΔE 24.1 ± 0.5 kcal/mol
* O=CC(Cl)C(=O)F, Ea = 53.4 ± 0.5 kcal/mol   ΔE -3.6 ± 0.5 kcal/mol
* O=CC(F)Cl.[C-]#[O+], Ea = 76.3 ± 0.5 kcal/mol   ΔE 10.7 ± 0.5 kcal/mol


Start: N=C(S)C/C(S)=C(/O)S
* [NH2+]=C(S)C/C(S)=C(/O)[S-], Ea = 24.4 ± 0.6 kcal/mol   ΔE 5.5 ± 0.6 kcal/mol
* [NH2+]=C(S)C/C([S-])=C(/O)S, Ea = 29.1 ± 0.6 kcal/mol   ΔE 11.8 ± 0.6 kcal/mol
* NC(=S)C/C(S)=C(/O)S, Ea = 31.0 ± 0.7 kcal/mol   ΔE -10.7 ± 0.6 kcal/mol
* N=C(S)CC(S)=C=S.O, Ea = 45.3 ± 0.6 kcal/mol   ΔE 20.8 ± 0.6 kcal/mol
* C=C(S)C(O)S.N=C=S, Ea = 46.3 ± 0.7 kcal/mol   ΔE 12.8 ± 0.6 kcal/mol
* C=C(S)C(O)=S.N=CS, Ea = 51.7 ± 2.1 kcal/mol   ΔE 18.6 ± 0.6 kcal/mol


Start: C=C=C=CC1=C(OC)CNC1
* COC12CC#CC=C1CNC2, Ea = 50.6 ± 0.8 kcal/mol   ΔE 22.5 ± 0.8 kcal/mol
* C=C=C=C[C@H]1CN=C[C@@H]1OC, Ea = 84.4 ± 0.8 kcal/mol   ΔE 0.0 ± 0.8 kcal/mol


Start: CBCC1(CF)CCCO1
* CB/C=C(\CF)CCCO, Ea = 56.8 ± 0.7 kcal/mol   ΔE 11.2 ± 0.7 kcal/mol
* CBC/C(=C/F)CCCO, Ea = 75.1 ± 0.7 kcal/mol   ΔE 14.3 ± 0.7 kcal/mol
* CBC/C(=C/CCO)CF, Ea = 84.5 ± 0.7 kcal/mol   ΔE 12.6 ± 0.7 kcal/mol
* CBC/C(=C\CCO)CF, Ea = 86.3 ± 0.7 kcal/mol   ΔE 13.5 ± 0.7 kcal/mol
* CBCCCCC(=O)CF, Ea = 101.2 ± 2.1 kcal/mol   ΔE 1.1 ± 0.7 kcal/mol
* C[BH-](F)C1[O+]2CCCC12C, Ea = 104.1 ± 0.7 kcal/mol   ΔE 16.6 ± 0.7 kcal/mol